Calculated relative energies of isomers, kJ/mol (electronic energies, gas phase; best shapes found; ±2 kJ/mol)

| isomer | energy |
|---|---|
| NC1=CC=NCC1=O | 0 |
| NC1N=CC=CC1=O | 45 |
| NC1C=CN=CC1=O | 65 |
| NC1=C([O-])C=[N+]=CC1 | 101 |
| O=C1CN=C[C@@H]2N[C@H]12 | 114 |
| N/C=C/C=N\C=C=O | 136 |

---

| isomer | energy |
|---|---|
| CC1(C)CC(=N)C(N)(CC#N)C1 | 0 |
| CC(C)(C)CC(N)(C#N)CC#N | 35 |
| CC(C)(C)[C@@H]1N[C]C[C@@]1(N)C#N | 188 |

---

| isomer | energy |
|---|---|
| C/C=C1/SC1(F)C#N | 0 |
| CC#CC(F)(S)C#N | 42 |
| CC#CC1(F)SC1=N | 95 |
| C=C=C1C(=N)C1(F)S | 206 |

---

| isomer | energy |
|---|---|
| CC(C)(C)CCCS | 0 |
| CCC(S)C(C)(C)C | 0 |
| CC(S)CC(C)(C)C | 2 |

---

| isomer | energy |
|---|---|
| ClC[C@@]12CO[C@@H](CO1)O2 | 0 |
| Cl[C@@H]1O[C@@H]2CO[C@H]1CO2 | 5 |
| O=C[C@@H]1OCCO[C@H]1Cl | 18 |
| O[C@@H](Cl)[C@@H]1COC=CO1 | 26 |
| OC[C@@H]1OC=CO[C@H]1Cl | 40 |

---

| isomer | energy |
|---|---|
| CC(=N)C(Cl)Cl | 0 |
| CC(N)=C(Cl)Cl | 4 |
| C=C(N)C(Cl)Cl | 15 |
| [CH-]=C([NH3+])C(Cl)Cl | 302 |

---

| isomer | energy |
|---|---|
| OC1CCC=C(F)C1 | 0 |
| F[C@@]12CCC[C@@H](C1)O2 | 26 |
| OC1CCC=C1CF | 27 |
| C/C(F)=C\CCC=O | 44 |
| C=C(F)CCCC=O | 50 |
| CC/C=C(/F)CC=O | 56 |

---

| isomer | energy |
|---|---|
| N=C1CC=CC1(N)c1ccco1 | 0 |
| C=CCC(N)(C#N)c1ccco1 | 19 |
| C=CCC1C=CO/C1=C(\N)C#N | 56 |
| C=CCN=C=C(N)c1ccco1 | 144 |

---

| isomer | energy |
|---|---|
| CC(N)(C#N)[Si](C)(C)C | 0 |
| CC(N)=C=N[Si](C)(C)C | 45 |
| CC1=NC1(N)[Si](C)(C)C | 139 |

---

| isomer | energy |
|---|---|
| CC1(N)CC(Cl)=CO1 | 0 |
| CC(=N)CC(Cl)C=O | 1 |
| CC(=N)C/C(Cl)=C\O | 20 |
| C=C(N)CC(Cl)C=O | 21 |
| CC(N)/C=C(/Cl)C=O | 49 |